Computed activation energies (electronic energies, gas phase; ±0.6 kcal/mol)

product, barrier (kcal/mol)

From CC1=CC1(C)N=C=S
CC1=CC(=S)N=C1C	46.9  ([1,3] shift of a group)